Calculated reaction energies (electronic energies, gas phase; products apart, ions in contact; closed-shell steps only; from a machine-learned potential)

# CCCOC(Cl)CN
  CCCO/C=C\N.Cl   energy change +18.7 ± 0.6 kcal/mol  (loss of hydrogen chloride)
  CCCCl.NCC=O   energy change +9.8 ± 0.6 kcal/mol
  C[C@H]1CO[C@@H]1CN.Cl   energy change +22.0 ± 0.6 kcal/mol  (loss of hydrogen chloride)
  CCCO.N/C=C/Cl   energy change +20.5 ± 0.6 kcal/mol
  CCC.NCC(=O)Cl   energy change -1.9 ± 0.6 kcal/mol
  C=N.CCCOCCl   energy change +26.9 ± 0.6 kcal/mol


# CC(N=O)C(C)(C)O
  C/C=N/O.CC(C)=O   energy change -4.9 ± 0.6 kcal/mol  (loss of acetone)
  C/C=N\O.CC(C)=O   energy change -4.9 ± 0.6 kcal/mol  (loss of acetone)
  C/C=[NH+]/[O-].CC(C)=O   energy change +7.6 ± 0.6 kcal/mol  (loss of acetone)
  C=C(C)C(C)N=O.O   energy change +15.4 ± 0.6 kcal/mol  (loss of water)


# N[C@]12S[C@H]1[C@@H]2C#CF
  N/C(C=S)=C/C#CF   energy change -34.5 ± 0.6 kcal/mol
  N/C(C=S)=C\C#CF   energy change -37.8 ± 0.6 kcal/mol
  N=C1SC1C=C=CF   energy change -36.7 ± 0.6 kcal/mol
  NC(=S)/C=C/C#CF   energy change -43.6 ± 0.6 kcal/mol


# C[C@]1(O)O[C@@H](N)[C@]1(C)F
  C/C(F)=C\N.CC(=O)O   energy change +0.2 ± 0.6 kcal/mol  (retro-[2+2] cycloaddition)
  C/C(O)=C(/C)F.NC=O   energy change +6.1 ± 0.6 kcal/mol  (retro-[2+2] cycloaddition)
  C=C(O)[C@@](C)(F)[C@H](N)O   energy change +1.6 ± 0.6 kcal/mol
  CC1=C(N)OC1(C)O.F   energy change +18.3 ± 0.6 kcal/mol  (loss of hydrogen fluoride)


# CC(=O)OOC(=O)CP(C)C
  C=[P+](C)C.CC(=O)[O-].O=C=O   energy change +16.7 ± 2.1 kcal/mol
  CC(=O)OO/C(O)=C/P(C)C   energy change +22.0 ± 0.8 kcal/mol  ([1,3] hydrogen shift)
  C=C(O)OOC(=O)CP(C)C   energy change +22.4 ± 0.8 kcal/mol  ([1,3] hydrogen shift)


# [O-][N+]([O-])=CC=[SH+]
  [O-]/[N+](O)=C/C=S   energy change +4.7 ± 0.4 kcal/mol  ([1,5] hydrogen shift)
  O=NO/C=C\S   energy change +1.0 ± 0.4 kcal/mol  ([1,2] shift of a group)
  [O-]N1C=C[SH+]O1   energy change +60.2 ± 0.5 kcal/mol  (ring closure (ring of 5))


# C[C@H]1CN[C@H](F)[C@@H]1F
  C[C@H]1CN=C[C@@H]1F.F   energy change +11.8 ± 0.6 kcal/mol  (loss of hydrogen fluoride)
  CC1CNCC1(F)F   energy change -2.0 ± 0.6 kcal/mol
  C[C@@H](CF)[C@@H](F)C=N   energy change +13.1 ± 0.6 kcal/mol


# C=CN(P)N(CO)SCO
  C=CN([PH-])[NH+](CO)SCO   energy change +40.6 ± 0.7 kcal/mol  ([1,3] hydrogen shift)
  C=CN(P)NSCO.C=O   energy change +18.8 ± 0.7 kcal/mol  (loss of formaldehyde)
  OCN1SCOCCN1P   energy change -5.8 ± 0.7 kcal/mol


# C=N[C@H](Cl)[C@@H](C)N
  C/N=C\Cl.CC=N   energy change +18.5 ± 0.5 kcal/mol
  C/N=C/Cl.CC=N   energy change +20.9 ± 0.5 kcal/mol


# C=C1CONC[Si]1(C)C
  C=C(C)[Si](C)(C)CN=O   energy change +6.2 ± 0.6 kcal/mol
  C=N[Si](C)(C)C(=C)CO   energy change -35.8 ± 0.6 kcal/mol
  C=C(CO)[Si](C)(C)C=N   energy change -26.1 ± 0.6 kcal/mol


# CNC(C)(C)C(C)Cl
  C=CC(C)(C)NC.Cl   energy change +21.8 ± 0.6 kcal/mol  (loss of hydrogen chloride)
  C=C(C)NC.CCCl   energy change +19.2 ± 0.6 kcal/mol
  CCCl.CN=C(C)C   energy change +16.8 ± 0.6 kcal/mol
  C.CN/C(C)=C(\C)Cl   energy change +18.9 ± 0.6 kcal/mol  (loss of methane)


# CC[C@H](C)C(=C=O)[C@H](O)NC
  CCC(C)C(=C=O)C=O.CN   energy change +6.6 ± 0.8 kcal/mol  (loss of methylamine)
  CC[C@@H]1C[C@@]1(C=O)[C@H](O)NC   energy change +3.9 ± 0.8 kcal/mol
  C=CCC.CNC(O)C#CO   energy change +59.4 ± 0.8 kcal/mol
  CN[C@@H](O)C1=C(O)CC[C@@H]1C   energy change -10.6 ± 0.8 kcal/mol